Lowest calculated barriers found (gas phase, electronic energies; relative to separate molecules; ±2 kJ/mol)

**C#N.O/C=C/CF**
→ N=CC(C=O)CF: reaction energy -61 kJ/mol   activation energy 103 kJ/mol  (addition)
→ C=NC(C=O)CF: reaction energy -32 kJ/mol   activation energy 178 kJ/mol  (addition)
→ N=CC(O)/C=C/F: reaction energy -18 kJ/mol   activation energy 178 kJ/mol  (addition)
→ C=NC(O)/C=C\F: reaction energy -3 kJ/mol   activation energy 191 kJ/mol  (addition)
→ N=CO/C=C/CF: reaction energy -39 kJ/mol   activation energy 229 kJ/mol  (addition)

* * *

**C#N.O/C=C\Cl**
→ N=CC(Cl)C=O: reaction energy -50 kJ/mol   activation energy 127 kJ/mol  (addition)
→ C=NC(Cl)C=O: reaction energy -25 kJ/mol   activation energy 200 kJ/mol  (addition)
→ N=CO/C=C\Cl: reaction energy -28 kJ/mol   activation energy 227 kJ/mol  (addition)
→ N=C/C(Cl)=C/O: reaction energy -59 kJ/mol   activation energy 361 kJ/mol  (addition)